Calculated reactions (electronic energies, gas phase; relative to separate molecules; from a machine-learned potential)

product, barrier (kJ/mol)

Start: C=CN(CC)/C(Cl)=C/O
C/C=N/C(Cl)=C/O.C=C	225 ± 3
C=C.C=C/N=C(\Cl)CO	233 ± 3
C/C=N\C(Cl)=C\O.C=C	272 ± 3
C#C.CC/N=C(\Cl)CO	293 ± 3
Start: CCC(C)C/N=C(/C)SC=O
C/C=N/CC(C)CC.O=C=S	211 ± 3
CC[C@@H](C)/C=N\[C@]1(C)S[C@@H]1O	213 ± 3
CC[C@@H](C)/C=N\[C@@]1(C)S[C@H]1O	215 ± 3
C=C(NCC(C)CC)SC=O	269 ± 3
Start: C1SN[C@@H]2O[C@H]12.O=C(Br)CF
O=C(CF)O[C@@H]1CSN[C@@H]1Br	66 ± 3
Start: C[C@@H]1SC[C@H](F)S1
CC1SC=CS1.F	224 ± 2
C[CH-][S+]1CC(F)S1	252 ± 9
FC1CSCCS1	382 ± 2
Start: CC(=O)/C(=C\O)N=N
C/C(O)=C(/C=O)N=N	12 ± 2
C=C(O)/C(=C\O)N=N	293 ± 2
Start: CO/C(=C\CC=S)SC(C)=O
COC(=S)C(CC=S)C(C)=O	147 ± 3
COC(C)=O.S=C=CCC=S	170 ± 3
C=C=O.COC(=S)CCC=S	216 ± 3